Lowest calculated barriers found (gas phase, no zero-point energy; reactants and products apart)

Start: CN1OCN2COC21O
- C=NCO/C(O)=[N+](/C)[O-]: barrier 26.6 ± 0.7 kcal/mol, ΔE = 13.4 ± 0.7 kcal/mol
- CN1OCN(CO)C1=O: barrier 27.1 ± 0.6 kcal/mol, ΔE = -29.0 ± 0.6 kcal/mol
- CN1OCNCOC1=O: barrier 48.0 ± 0.7 kcal/mol, ΔE = -26.0 ± 0.6 kcal/mol
- C=NC1(O)OCN1CO: barrier 61.9 ± 2.1 kcal/mol, ΔE = -22.7 ± 0.7 kcal/mol


Start: BO.COCOP(=O)(O)O
- COCO[PH](O)(O)OBO: barrier 7.9 ± 0.7 kcal/mol, ΔE = -10.0 ± 0.7 kcal/mol  (addition)
- COC(BO)OP(=O)(O)O.[H][H]: barrier 46.2 ± 0.7 kcal/mol, ΔE = 4.5 ± 0.7 kcal/mol
- B=O.C.O=P(O)(O)OCO: barrier 80.0 ± 0.7 kcal/mol, ΔE = -14.7 ± 0.7 kcal/mol  (loss of methane)